Calculated reactions, lowest barriers found (electronic energies, gas phase; products apart; closed-shell steps only; from a machine-learned potential, ±0.7 kcal/mol)

Start: CO/C(CCl)=N/COC(C)=O

| product | reaction energy (kcal/mol) | barrier (kcal/mol) | kind |
|---|---|---|---|
| C=NC(CCl)(OC)OC(C)=O | 12.4 | 37.9 | [3,3] sigmatropic shift |
| C=C(/N=C\OC(C)=O)OC.Cl | 22.6 | 64.5 | loss of hydrogen chloride |
| C=NC(C)(CCl)OC.O=C=O | -0.3 | 87.7 | loss of carbon dioxide |

Start: C/N=C(\CB(O)O)OC

| product | reaction energy (kcal/mol) | barrier (kcal/mol) | kind |
|---|---|---|---|
| C=C=NC.COB(O)O | 11.1 | 44.3 |  |
| CN(C)C(=O)CB(O)O | -20.4 | 52.8 | [1,3] shift of a group |
| C=NC(=C)OC.OBO | 44.9 | 68.0 |  |
| CO/C(C)=N/CB(O)O | -0.1 | 84.4 |  |

Start: CO/C(CB(O)O)=N/Cc1cccs1

| product | reaction energy (kcal/mol) | barrier (kcal/mol) | kind |
|---|---|---|---|
| C=O.OB(O)C[C]NCc1cccs1 | 57.1 | 91.6 | loss of formaldehyde |